Calculated reaction energies (electronic energies, gas phase; relative to separate molecules; ±0.8 kcal/mol)

C/[C:1](C=S)=C/[NH2:2].OC[C:4](CP)=[CH2:3]>>C[C@@:1](C=S)(C=[NH:2])[C@@:4](CO)(CP)[CH3:3]
broken N2-H5; formed C1-C4, H5-C3
ΔE -6.2 kcal/mol

C/[C:1](C=S)=C/[NH2:2].OC[C:4](CP)=[CH2:3]>>C[C@@:1](C=S)(C=[NH:2])[CH2:3][C@@H:4](CO)CP
broken N2-H5; formed C1-C3, H5-C4
ΔE -8.1 kcal/mol

C/[C:1](C=S)=C/[NH2:2].OC[C:4](CP)=[CH2:3]>>C[C@@:1](C=S)(C=[NH:2])[C@:4](CO)(CP)[CH3:3]
broken N2-H5; formed C1-C4, H5-C3
ΔE -5.2 kcal/mol